Computed reactions and their energies (electronic energies, gas phase; reactants and products apart; closed-shell steps only)

CP1CC1F.OC(O)=CC=S
- OC(O)(/C=C\S)CP1CC1F: reaction energy 0 ± 1 kcal/mol  (addition)
- CP1CC1(F)S/C=C/C(O)O: reaction energy -1 ± 1 kcal/mol  (addition)

CC1=C(N(C)C)C(C)N1
- C/C=C(/C(C)=N)N(C)C: reaction energy -15 ± 1 kcal/mol  (ring opening)
- C/C=C(\C(C)=N)N(C)C: reaction energy -15 ± 1 kcal/mol  (ring opening)
- C[C@@H]1N2[C@H](C)[C@]12N(C)C: reaction energy 23 ± 1 kcal/mol
- C.CC1=C(N(C)C)C=N1: reaction energy 45 ± 1 kcal/mol  (loss of methane)

CC[C@@H](C)C(=O)[C@@H](N)Br
- Br.CCC(C)C(=O)C=N: reaction energy 23 ± 1 kcal/mol  (loss of hydrogen bromide)
- CC[C@@H](C)[C@@H](N)C(=O)Br: reaction energy 0 ± 1 kcal/mol
- CC[C@@H](C)[C@](O)(Br)[C]N: reaction energy 43 ± 1 kcal/mol
- CC/C(C)=C(\O)C(N)Br: reaction energy 12 ± 1 kcal/mol  ([1,3] hydrogen shift)

CCC=C=C=C=NN(C)C
- C#CC=C=NN(C)C.C=C: reaction energy 24 ± 1 kcal/mol  (loss of ethylene)

COC1=CC[C@@](C)(F)[C@H]1S
- CO[C@]12CC[C@@](C)(F)[C@H]1S2: reaction energy -3 ± 1 kcal/mol
- COC1=CC=C(C)C1S.F: reaction energy 13 ± 1 kcal/mol  (loss of hydrogen fluoride)
- COC1=C(S)[C@]2(C)C[C@H]12.F: reaction energy 53 ± 1 kcal/mol  (loss of hydrogen fluoride)

FC1=C(S)SNC1F
- F.Fc1cnsc1S: reaction energy -14 ± 1 kcal/mol  (loss of hydrogen fluoride)
- FC1=CNSC1(F)S: reaction energy 5 ± 1 kcal/mol  ([1,3] shift of a group)
- FC1=C([S-])[SH+]NC1F: reaction energy 34 ± 1 kcal/mol  ([1,3] hydrogen shift)
- F[C@@H]1N[C@]1(F)C(=S)S: reaction energy 12 ± 1 kcal/mol  ([1,3] shift of a group)
- N=C(F)C(F)C(=S)S: reaction energy -10 ± 1 kcal/mol
- N/C(F)=C(/F)C(=S)S: reaction energy -12 ± 1 kcal/mol

CC1(S)CNO1.SC1NC=CO1
- C[C@@]1(S)CN([C@@H]2CO[C@H](S)N2)O1: reaction energy -25 ± 1 kcal/mol  (addition)

CN(C)C(C)(ON)ON
- CC(=O)ON.CN(C)N: reaction energy -21 ± 1 kcal/mol
- C=C(ON)ON.CNC: reaction energy 28 ± 1 kcal/mol  (loss of dimethylamine)

C=C(C)SC1(C)CN1
- CC(C)=S.CC1=NC1: reaction energy 23 ± 1 kcal/mol
- C=C1CN1.CC(C)=S: reaction energy 32 ± 1 kcal/mol
- C=C(C)S/C(C)=N/C: reaction energy -11 ± 1 kcal/mol
- C=C(C)S/C(C)=N\C: reaction energy -13 ± 1 kcal/mol
- CC(C)=S.CC1=CN1: reaction energy 58 ± 1 kcal/mol
- CC(=S)CC1(C)CN1: reaction energy -4 ± 1 kcal/mol  ([1,3] shift of a group)
- C=C=C.CC1(S)CN1: reaction energy 40 ± 1 kcal/mol

CP(F)#[N+]/N=C(\[O-])C(=O)F
- CP(F)N1N=C(C(=O)F)O1: reaction energy 31 ± 1 kcal/mol  (ring closure (ring of 4))
- O=C(F)/C(O)=N/N1CP1F: reaction energy 0 ± 1 kcal/mol
- C=[P+](F)N/N=C(\[O-])C(=O)F: reaction energy 29 ± 2 kcal/mol  ([1,3] hydrogen shift)
- C=P/N=N/C(=O)C(=O)F.F: reaction energy 45 ± 1 kcal/mol  (loss of hydrogen fluoride)
- CO/C(=N\N=P\F)C(=O)F: reaction energy 7 ± 1 kcal/mol  ([1,5] shift of a group)

CC1(Br)COOC(Br)=C=N1
- CC1(Br)COC(C(=O)Br)=N1: reaction energy -116 ± 1 kcal/mol  ([1,3] shift of a group)

C=C(O)C(O)(O)C=C(C)C
- C=C(O)C(=O)C=C(C)C.O: reaction energy -1 ± 1 kcal/mol  (loss of water)
- CC1(C)C[C@@]2(O)[C@@H]1C2(O)O: reaction energy 17 ± 1 kcal/mol
- CC(=O)C(O)(O)C=C(C)C: reaction energy -12 ± 1 kcal/mol  ([1,3] hydrogen shift)
- C=C(C)[C@@H]1C[C@@H](O)C1(O)O: reaction energy 3 ± 1 kcal/mol
- C=CO.CC(C)=CC(=O)O: reaction energy -3 ± 1 kcal/mol